Calculated reactions, lowest barriers found (gas phase, no zero-point energy; products apart; closed-shell steps only; from a machine-learned potential)

# CNC1(/C(C)=N/O)CO1
→ C/N=C(CO)\C(C)=N\O: barrier 31 ± 1 kcal/mol   ΔE = -16 ± 1 kcal/mol
→ C=[O+][C-](NC)/C(C)=N/O: barrier 54 ± 2 kcal/mol   ΔE = 32 ± 2 kcal/mol
→ CN/C(CO)=C(\C)N=O: barrier 58 ± 1 kcal/mol   ΔE = -5 ± 1 kcal/mol
→ CN[C@]1([C@H](C)N=O)CO1: barrier 84 ± 1 kcal/mol   ΔE = 17 ± 1 kcal/mol

---

# C#CC1=C=C(OC)SCC1
→ C#CC(=C)C#COC.C=S: barrier 50 ± 1 kcal/mol   ΔE = 42 ± 1 kcal/mol
→ COC#CC1=C=CSCC1: barrier 52 ± 1 kcal/mol   ΔE = 11 ± 1 kcal/mol
→ C#CC(C#COC)CC=S: barrier 61 ± 1 kcal/mol   ΔE = 19 ± 1 kcal/mol

---

# BC(=C=CC=S)NC
→ B/C(=C\C=C/[S-])[NH+]=C: barrier 32 ± 1 kcal/mol   ΔE = -7 ± 1 kcal/mol
→ BC(/C=C/C=S)=N\C: barrier 52 ± 1 kcal/mol   ΔE = -7 ± 1 kcal/mol
→ BC(=C=C=CS)NC: barrier 56 ± 1 kcal/mol   ΔE = 8 ± 1 kcal/mol
→ BC#CCC=S.C=N: barrier 56 ± 1 kcal/mol   ΔE = 22 ± 1 kcal/mol

---

# C/[S+]=C/C(C)(C)C
→ C[S+]1CCC1(C)C: barrier 36 ± 1 kcal/mol   ΔE = -7 ± 1 kcal/mol

---

# C=CSC(N)O
→ CC=S.NC=O: barrier 24 ± 1 kcal/mol   ΔE = -4 ± 1 kcal/mol
→ C=CS.NC=O: barrier 27 ± 1 kcal/mol   ΔE = -1 ± 1 kcal/mol
→ CC=S.N=CO: barrier 32 ± 1 kcal/mol   ΔE = 7 ± 1 kcal/mol
→ C=CS.N=CO: barrier 37 ± 1 kcal/mol   ΔE = 9 ± 1 kcal/mol
→ C=CSC=O.N: barrier 38 ± 1 kcal/mol   ΔE = 3 ± 1 kcal/mol

---

# COC[SiH2]OCOC(F)(F)F
→ COC[SiH2]OCF.O=C(F)F: barrier 53 ± 1 kcal/mol   ΔE = 9 ± 1 kcal/mol
→ C=O.C[SiH2]OCOC(F)(F)F: barrier 78 ± 1 kcal/mol   ΔE = 1 ± 1 kcal/mol
→ C.C=O.FC(F)(F)OC[O+]=[SiH-]: barrier 84 ± 1 kcal/mol   ΔE = 45 ± 1 kcal/mol
→ C=O.COC[SiH2]OC(F)(F)F: barrier 98 ± 1 kcal/mol   ΔE = 13 ± 1 kcal/mol

---

# COCC/N=C1/CC=N1
→ C=CN=C=NCCOC: barrier 37 ± 1 kcal/mol   ΔE = -7 ± 1 kcal/mol
→ C#N.C=C=NCCOC: barrier 59 ± 1 kcal/mol   ΔE = 11 ± 1 kcal/mol
→ COC1CN1C1=NCC1: barrier 84 ± 1 kcal/mol   ΔE = 8 ± 1 kcal/mol
→ COC/C=N/C1=NCC1: barrier 86 ± 1 kcal/mol   ΔE = -1 ± 1 kcal/mol
→ COC/C=N\C1=NCC1: barrier 88 ± 1 kcal/mol   ΔE = -1 ± 1 kcal/mol

---

# C/C(C#N)=N\C(C)C
→ C.C=C(C#N)/N=C/C: barrier 75 ± 1 kcal/mol   ΔE = 16 ± 1 kcal/mol
→ C=C(C#N)NC(C)C: barrier 93 ± 1 kcal/mol   ΔE = 2 ± 1 kcal/mol

---

# CO[Si@](C)(O)[C@H](C)N=O
→ C/C=N/O[Si](C)(O)OC: barrier 20 ± 1 kcal/mol   ΔE = -41 ± 1 kcal/mol
→ CO[Si](C)(O)/C(C)=N\O: barrier 48 ± 1 kcal/mol   ΔE = -17 ± 1 kcal/mol
→ C/C=N/O.C=[Si](O)OC: barrier 49 ± 1 kcal/mol   ΔE = 45 ± 1 kcal/mol
→ C=C[Si](C)(O)OC.N=O: barrier 52 ± 1 kcal/mol   ΔE = 32 ± 1 kcal/mol
→ C.CO[Si](=O)C(C)N=O: barrier 67 ± 1 kcal/mol   ΔE = 42 ± 1 kcal/mol

---

# C[BH-](C)[SH+]Cc1ccc(N)cc1
→ CB(C)SCc1ccc(N)cc1.[H][H]: barrier 21 ± 1 kcal/mol   ΔE = -9 ± 1 kcal/mol
→ CB(C)S.Cc1ccc(N)cc1: barrier 54 ± 1 kcal/mol   ΔE = -24 ± 1 kcal/mol
→ C[BH-](C)[SH+]CC1=CC2NC2C=C1: barrier 89 ± 2 kcal/mol   ΔE = 47 ± 1 kcal/mol

---

# CC1=CCCNCN1
→ C=NCCCC(C)=N: barrier 49 ± 1 kcal/mol   ΔE = 9 ± 1 kcal/mol
→ C=N/C(C)=C\CCN: barrier 57 ± 1 kcal/mol   ΔE = 14 ± 1 kcal/mol
→ C=NCC/C=C(/C)N: barrier 58 ± 1 kcal/mol   ΔE = 8 ± 1 kcal/mol
→ CC(=N)C1CCNC1: barrier 61 ± 1 kcal/mol   ΔE = -5 ± 1 kcal/mol
→ C=CC(C)NCN=C: barrier 66 ± 1 kcal/mol   ΔE = 22 ± 1 kcal/mol
→ C=C/C=C(/C)NCN: barrier 74 ± 1 kcal/mol   ΔE = 11 ± 1 kcal/mol
→ C=C1[CH-]CCNC[NH2+]1: barrier 77 ± 1 kcal/mol   ΔE = 62 ± 1 kcal/mol
→ C=N.C=N/C(C)=C\C: barrier 93 ± 1 kcal/mol   ΔE = 35 ± 1 kcal/mol

---

# CC(=O)CO[SiH2]C1CCC1
→ C[C@H]1CO[Si@@H](C2CCC2)O1: barrier 46 ± 1 kcal/mol   ΔE = -37 ± 1 kcal/mol
→ C[C@H]1CO[Si@H](C2CCC2)O1: barrier 47 ± 1 kcal/mol   ΔE = -36 ± 1 kcal/mol
→ C=C(O)CO[SiH2]C1CCC1: barrier 71 ± 1 kcal/mol   ΔE = 11 ± 1 kcal/mol
→ CC(=[OH+])CO[SiH-]C1CCC1: barrier 74 ± 2 kcal/mol   ΔE = 66 ± 2 kcal/mol